[R]CC=C=O with silane (addition): calculated barriers against R (electronic energies, gas phase; relative to separate molecules; lowest routes found; from a machine-learned potential)

R = chloro: O=C=CCCl.[SiH4] → O=CC([SiH3])CCl

R,barrier / kJ/mol,reaction energy / kJ/mol
chloromethyl,115 ± 2,-127 ± 2
benzyl,125 ± 4,-130 ± 4
dimethylphosphino,112 ± 2,-125 ± 2
4-aminophenyl,116 ± 4,-131 ± 4
4-cyanophenyl,128 ± 4,-132 ± 4
H,116 ± 1,-128 ± 2
trimethylsilyl,110 ± 3,-128 ± 3
carboxy,118 ± 2,-133 ± 2
2-thienyl,114 ± 3,-132 ± 3
methylsulfinyl,111 ± 2,-129 ± 2
chloro,115 ± 2,-127 ± 2